Easiest reactions found, calculated (gas phase, electronic energies; relative to the pair in contact; products in contact; closed-shell steps only; from a machine-learned potential)

Start: CC(C)(C)CC=[NH2+].N
→ CC(C)(C)CCN[NH3+]: barrier 85.7 ± 0.6 kcal/mol, energy change 41.0 ± 0.6 kcal/mol
Start: C=C/C=C\C(N)=O.C=[N+]([O-])[O-]
→ C=C/C=C\C(=N)[O-].C[N+](=O)[O-]: barrier 9.3 ± 0.8 kcal/mol, energy change 2.7 ± 0.8 kcal/mol
→ C=CC=C=C(N)[O-].C[N+](=O)[O-]: barrier 29.8 ± 0.8 kcal/mol, energy change 27.6 ± 0.8 kcal/mol
→ C=C/C=C\C(=O)[NH2+]CN([O-])[O-]: barrier 48.4 ± 2.1 kcal/mol, energy change 43.8 ± 2.2 kcal/mol
→ C=C/C=C\C(=N)[O-].C=[N+]=O.[OH-]: barrier 59.9 ± 2.1 kcal/mol, energy change 55.4 ± 2.1 kcal/mol